Calculated reactions (electronic energies, gas phase; reactants and products apart)

CO/C(=[CH:1]\N)[S:2][C:3](Cl)(CO)[NH2:4]>>COC([CH2:1]N)=[S:2].OC[C:3](Cl)=[NH:4]
broken S2–C3, N4–H5; formed C1–H5
barrier 38.3 ± 0.8 kcal/mol; ΔE = 7.4 ± 0.8 kcal/mol

CO/C(=[CH:1]\N)[S:2][C:3](N)(Cl)[CH2:4]O>>COC([CH2:1]N)=[S:2].N/[C:3](Cl)=[CH:4]/O
broken S2–C3, C4–H5; formed C1–H5
barrier 50.5 ± 0.8 kcal/mol; ΔE = 15.2 ± 0.8 kcal/mol

C=C/[CH:1]=N/C(C)=C=C[NH:2]C>>C=C[CH:1]1[N-]C(C)=C=C[NH+:2]1C
formed C1–N2
barrier 41.2 ± 0.7 kcal/mol; ΔE = 33.4 ± 0.7 kcal/mol

CNC=[C:2]=C(C)/N=C/C=[CH2:1]>>CN/C=[C:2]1\C(C)=NC=C[CH2:1]1
formed C1–C2
barrier 51.6 ± 0.8 kcal/mol; ΔE = -34.5 ± 0.7 kcal/mol

C=C/C=N/C(=C=C[NH:2]C)[CH3:1]>>C=C/C=N/C(/[C-]=C\[NH2+:2]C)=[CH2:1]
broken C1–H3; formed N2–H3
barrier 64.8 ± 0.7 kcal/mol; ΔE = 54.6 ± 0.7 kcal/mol

OC(O)(P[NH2:1])[CH:2]=[O:3]>>OC1(O)P[NH:1][CH:2]1[OH:3]
broken N1–H4; formed N1–C2, O3–H4
barrier 45.4 ± 0.5 kcal/mol; ΔE = 7.7 ± 0.5 kcal/mol

NP[C:1](C=O)([OH:2])[OH:3]>>NP[C:1](C=O)=[O:2].[OH2:3]
broken C1–O3, O2–H4; formed O3–H4
barrier 45.5 ± 0.5 kcal/mol; ΔE = 9.7 ± 0.5 kcal/mol

N[PH:1][C:2](O)(C=O)[OH:3]>>N/[P:1]=[C:2](\O)C=O.[OH2:3]
broken P1–H4, C2–O3; formed O3–H4
barrier 47.2 ± 0.5 kcal/mol; ΔE = -0.1 ± 0.5 kcal/mol

N[PH:1][C:2](O)(C=O)[OH:3]>>N/[P:1]=[C:2](/O)C=O.[OH2:3]
broken P1–H4, C2–O3; formed O3–H4
barrier 56.0 ± 0.5 kcal/mol; ΔE = 9.4 ± 0.5 kcal/mol

Fc1ccc(-[c:1]2cc[cH:2]o2)cc1.[BH3:3]>>Fc1ccc([C:1]2([BH2:3])C=C[CH2:2]O2)cc1
broken B3–H4; formed C1–B3, C2–H4
barrier 27.1 ± 0.9 kcal/mol; ΔE = -7.1 ± 0.9 kcal/mol

F[c:3]1cc[c:2](-[c:1]2ccco2)cc1.[BH3:4]>>F[C@@H:3]1C=C[C@@:2]2(C=C1)[C@@:1]1(C=CC=[O+]1)[BH2-:4]2
broken B4–H5; formed C1–B4, C2–B4, C3–H5
barrier 38.0 ± 1.0 kcal/mol; ΔE = 3.0 ± 0.9 kcal/mol

Fc1c[cH:1]c(-c2ccco2)c[cH:2]1.[BH3:3]>>FC1=C[CH:1]([BH2:3])C(c2ccco2)=C[CH2:2]1
broken B3–H4; formed C1–B3, C2–H4
barrier 39.5 ± 1.0 kcal/mol; ΔE = -3.3 ± 0.9 kcal/mol

[BH3:4].c1coc(-[c:1]2cc[c:2]([F:3])cc2)c1>>c1coc([C@@H:1]2C=C[C@H:2]([BH:4][F:3])C=C2)c1
broken C2–F3, B4–H5, B4–H6; formed C1–H5, C2–B4, C2–H6, F3–B4
barrier 40.1 ± 0.9 kcal/mol; ΔE = -47.9 ± 0.9 kcal/mol

Fc1ccc(-c2occ[cH:1]2)[cH:3][cH:2]1.[BH3:4]>>FC1=CC=C(C2=[O+]C=C[CH2:1]2)[C@@H:3]2[C@H:2]1[BH2-:4]2
broken B4–H5; formed C1–H5, C2–B4, C3–B4
barrier 53.7 ± 0.9 kcal/mol; ΔE = 10.0 ± 0.9 kcal/mol

Fc1cc[c:4](-[c:2]2o[cH:3]c[cH:1]2)[cH:5]c1.[BH3:6]>>FC1=C[C@H:5]2[C@H:3]3C=[CH:1][C@:4]2(C=C1)[C@@H:2]([BH2:6])O3
broken C1–C2, B6–H7; formed C1–C4, C2–B6, C2–H7, C3–C5
barrier 69.5 ± 1.0 kcal/mol; ΔE = 24.2 ± 0.9 kcal/mol

CN(C)C[O:1][C:2](=O)[OH:3]>>CN(C)C[OH:1].O=[C:2]=[O:3]
broken O1–C2, O3–H4; formed O1–H4
barrier 47.7 ± 0.6 kcal/mol; ΔE = 0.7 ± 0.6 kcal/mol

CN(C)[CH2:1][O:2][C:3](=O)O>>CN(C)[CH:1]=[O:2].O=[CH:3]O
broken C1–H4, O2–C3; formed C3–H4
barrier 70.9 ± 0.6 kcal/mol; ΔE = 5.8 ± 0.6 kcal/mol

C[N:2](C)[CH2:1]OC(=O)O>>C[NH+:2](C)[CH-:1]OC(=O)O
broken C1–H3; formed N2–H3
barrier 84.7 ± 0.6 kcal/mol; ΔE = 58.9 ± 0.6 kcal/mol

C[N:4]([CH2:1][O:2]C(O)=[O:3])[CH3:5]>>C[N:4]=[CH2:1].OC(=[O:2])[O:3][CH3:5]
broken C1–O2, N4–C5; formed O3–C5
barrier 86.2 ± 0.6 kcal/mol; ΔE = 20.4 ± 0.6 kcal/mol

CN(CO[C:1](O)=[O:2])[CH3:3]>>CN1CO[C:1](O)([OH:2])[CH2:3]1
broken C3–H4; formed C1–C3, O2–H4
barrier 90.5 ± 0.6 kcal/mol; ΔE = 12.8 ± 0.6 kcal/mol

CN(C[O:1][C:2](=O)O)[CH3:3]>>CN(C[OH:1])[CH2:3][C:2](=O)O
broken O1–C2, C3–H4; formed O1–H4, C2–C3
barrier 102.9 ± 0.6 kcal/mol; ΔE = 6.0 ± 0.6 kcal/mol

COCc1c[cH:1][cH:2]o1.c1cc[cH:4]c([OH:3])c1>>COCC1=C[CH2:1][C@@H:2]([C@@H:4]2C=CC=CC2=[O:3])O1
broken O3–H5; formed C1–H5, C2–C4
barrier 41.2 ± 0.6 kcal/mol; ΔE = 9.4 ± 0.6 kcal/mol

CC/C=[C:1]1/[NH:2]C=C[C:3](=O)[O:4]1>>CCC=[C:1]=[O:4].O=[C:3]=CC=[NH:2]
broken C1–N2, C3–O4
barrier 48.3 ± 0.7 kcal/mol; ΔE = 44.4 ± 0.7 kcal/mol

CC/[CH:1]=C1\OC(=O)C=C[NH:2]1>>CC[CH2:1]c1oc(=O)cc[n:2]1
broken N2–H3; formed C1–H3
barrier 58.4 ± 0.7 kcal/mol; ΔE = -14.2 ± 0.7 kcal/mol

C[CH2:1]/C=C1/NC=C[C:2](=O)[O:3]1>>C/[CH:1]=C/C(N/C=C\[CH:2]=O)=[O:3]
broken C1–H4, C2–O3; formed C2–H4
barrier 75.5 ± 0.8 kcal/mol; ΔE = -3.1 ± 0.7 kcal/mol

CC/C=C1\OC(=[O:2])C=C[NH:1]1>>CC/C=C1\OC([OH:2])=CC=[N:1]1
broken N1–H3; formed O2–H3
barrier 92.9 ± 0.7 kcal/mol; ΔE = 13.4 ± 0.7 kcal/mol

CC[C:1](CNC)([Cl:2])[SiH2:3]OC>>CC[C@@H:1](CNC)[Si@@H:3](OC)[Cl:2]
broken C1–Cl2, Si3–H4; formed C1–H4, Cl2–Si3
barrier 45.6 ± 0.7 kcal/mol; ΔE = -37.8 ± 0.7 kcal/mol

CC[C:1](CNC)([Cl:2])[SiH2:3]OC>>CC/[C:1](CNC)=[SiH:3]/OC.[ClH:2]
broken C1–Cl2, Si3–H4; formed Cl2–H4
barrier 72.0 ± 0.7 kcal/mol; ΔE = 43.4 ± 0.7 kcal/mol

CCC(Cl)(CNC)[SiH2:1][O:2][CH3:3]>>CCC(Cl)(CNC)[SiH3:1].[O:2]=[CH2:3]
broken Si1–O2, C3–H4; formed Si1–H4
barrier 77.0 ± 0.7 kcal/mol; ΔE = 48.8 ± 0.7 kcal/mol